Calculated barriers for different R in [R]C(C)(N)C#N (gas phase, no zero-point energy; lowest routes found; ±0.5 kcal/mol)

R = fluoro: CC(N)(F)C#N → CC(=N)F.[C-]#[NH+]

barrier, kcal/mol
C=C(C)C(C)(N)C#N → C=C(C)C(C)=N.[C-]#[NH+]: 47.2
CC(C)C(C)(N)C#N → CC(=N)C(C)C.[C-]#[NH+]: 47.7
C=CC(C)(N)C#N → C=CC(C)=N.[C-]#[NH+]: 49.5
CC(N)(F)C#N → CC(=N)F.[C-]#[NH+]: 53.7
CC(N)(C#N)CCl → CC(=N)CCl.[C-]#[NH+]: 53.8